[R]CSSCC(F)(F)F: calculated barriers against R (gas phase, no zero-point energy; products apart; closed-shell steps only; lowest routes found; ±0.03 eV)

R = cyclopropyl: FC(F)(F)CSSCC1CC1 → FC(F)(F)CS.S=CC1CC1

barrier relative to R = H, reaction energy (eV)
- H  0.00  +1.39
- cyano  -0.04  +1.36
- methoxycarbonyl  -0.23  +1.40
- cyclopropyl  +0.21  +1.06
- chloro  +0.16  +1.11
(R = H: 2.95 eV)